Partners for CC(C)(C)[SiH2]Cl: lowest computed barriers found (electronic energies, gas phase; reactants and products apart; closed-shell steps only; ±3 kJ/mol)

| partner | products | barrier (kJ/mol) | reaction energy (kJ/mol) |
|---|---|---|---|
| hydroxylamine | CC(C)(C)[SiH2]ON.Cl | 85 | 17 |
| cyclopentadiene | CC(C)(C)[Si@H](Cl)[C@@H]1C=CCC1 | 112 | -115 |
| 1,3-butadiene | C/C=C\C[SiH](Cl)C(C)(C)C | 124 | -134 |
| methyl vinyl ether | COC(Cl)C[SiH2]C(C)(C)C | 163 | 23 |
| methylamine | CN[SiH](Cl)C(C)(C)C.[H][H] | 177 | -52 |
| trimethylamine | CC(C)(C)[SiH3].CN(C)CCl | 269 | 137 |